[R]C=CCCl with ozone ([3+2] cycloaddition): calculated barriers for 13 substituents R (gas phase, no zero-point energy; relative to separate molecules; lowest routes found)

R = acetoxy: CC(=O)O/C=C/CCl.O=[O+][O-] → CC(=O)O[C@H]1OOO[C@@H]1CCl

barrier, reaction energy (kcal/mol)
- 4-aminophenyl  -0.5 ± 1.0  -55.8 ± 1.0
- ethyl  2.4 ± 1.0  -58.7 ± 1.0
- vinyl  3.0 ± 0.7  -52.6 ± 0.6
- isopropenyl  3.0 ± 0.7  -54.0 ± 0.7
- H  3.3 ± 1.5  -57.1 ± 1.5
- chloro  3.5 ± 0.6  -57.2 ± 0.6
- methoxycarbonyl  3.9 ± 0.8  -51.9 ± 0.8
- acetoxy  3.9 ± 0.9  -60.2 ± 1.1
- carboxymethyl  4.1 ± 1.1  -58.4 ± 1.2
- carboxy  4.4 ± 0.7  -51.1 ± 0.7
- 2-oxopropyl  4.4 ± 0.8  -58.1 ± 0.9
- difluoromethyl  4.6 ± 0.7  -55.4 ± 0.8
- methylsulfinyl  5.5 ± 1.8  -55.0 ± 1.9